Calculated reaction energies (electronic energies, gas phase; reactants and products apart; closed-shell steps only)

**NC(=O)C(O)=S.NC1=NN1CO**

| product | reaction energy (kcal/mol) | kind |
|---|---|---|
| NC(=O)C(O)(S)NC1=NN1CO | -2.8 ± 0.9 | addition |

---

**C#CCC1CC(=C)S1**

| product | reaction energy (kcal/mol) | kind |
|---|---|---|
| C#C/C=C/CC(C)=S | -1.7 ± 0.6 |  |
| C#CCC1C=C([CH2-])[SH+]1 | 70.3 ± 0.6 | hydrogen shift |
| C=C1CC2=CC(C1)S2 | 19.2 ± 0.6 |  |

---

**CC/C=C/CO.CN1C(=O)C1Cl**

| product | reaction energy (kcal/mol) | kind |
|---|---|---|
| C/C=C/[C@@H](CO)O[C@@H]1[C@H](Cl)N1C | -10.6 ± 0.8 | addition |

---

**C[Si](C)(Cl)CO**

| product | reaction energy (kcal/mol) | kind |
|---|---|---|
| C.C[Si]1(Cl)CO1 | 16.8 ± 0.4 | loss of methane |
| CC[Si](C)(O)Cl | -39.7 ± 0.4 |  |
| C=[Si](C)CO.Cl | 81.7 ± 0.4 | loss of hydrogen chloride |
| C[Si](C)=CO.Cl | 80.2 ± 0.4 | loss of hydrogen chloride |
| C[Si](C)(Cl)C=O.[H][H] | 30.2 ± 0.4 | loss of hydrogen |
| C[SiH](CO)CCl | 45.4 ± 0.4 |  |

---

**C=C(S)NCSBN**

| product | reaction energy (kcal/mol) | kind |
|---|---|---|
| C=C([S-])[NH2+]CSBN | 18.1 ± 0.6 | [1,3] hydrogen shift |
| CC(=S)NCSBN | -17.9 ± 0.6 | [1,3] hydrogen shift |
| C=NC(=C)S.NBS | 20.0 ± 0.6 |  |
| C/C(S)=N/CSBN | -7.0 ± 0.6 | [1,3] hydrogen shift |
| C=C=NCSBN.S | 25.3 ± 0.6 | loss of hydrogen sulfide |

---

**CCCP(C)CC(C)S**

| product | reaction energy (kcal/mol) | kind |
|---|---|---|
| C/C=C\P(C)CCC.S | 19.7 ± 0.6 | loss of hydrogen sulfide |